Lowest calculated barriers found (gas phase, electronic energies; products apart; closed-shell steps only; from a machine-learned potential, ±0.5 kcal/mol)

{
 "reactant": "[BH3-][NH2+]CC(=O)OC",
 "reactions_kcal_mol": [
  {
   "product": "BNCC=O.CO",
   "barrier": 55.8,
   "reaction_energy": 8.0,
   "type": "loss of methanol"
  },
  {
   "product": "CO[BH2-][NH2+]CC=O",
   "barrier": 60.0,
   "reaction_energy": -6.4
  },
  {
   "product": "COC(=O)C1[BH2-][NH2+]1.[H][H]",
   "barrier": 70.6,
   "reaction_energy": 19.8,
   "type": "loss of hydrogen"
  },
  {
   "product": "[BH3-][NH2+]/C=C(/O)OC",
   "barrier": 75.3,
   "reaction_energy": 29.1,
   "type": "[1,3] hydrogen shift"
  },
  {
   "product": "CO.[BH3-][NH2+]C=C=O",
   "barrier": 85.3,
   "reaction_energy": 49.0,
   "type": "loss of methanol"
  }
 ]
}